Lowest calculated barriers found (gas phase, electronic energies; relative to separate molecules; products apart, ions in contact; closed-shell steps only)

Start: CC(=O)OCC(=O)C(O)Br

| product | barrier (kcal/mol) | reaction energy (kcal/mol) | kind |
|---|---|---|---|
| Br.CC(=O)OCC(=O)C=O | 40 ± 1 | +17 ± 1 | loss of hydrogen bromide |
| C=C1OC[C@](O)([C@@H](O)Br)O1 | 62 ± 1 | +22 ± 1 |  |
| CC(=O)O/C=C(/O)C(O)Br | 75 ± 1 | +13 ± 1 | [1,3] hydrogen shift |
| CC(=O)OC/C(O)=C(\O)Br | 75 ± 1 | +8 ± 1 | [1,3] hydrogen shift |
| C=C(O)OCC(=O)C(O)Br | 81 ± 1 | +28 ± 1 | [1,3] hydrogen shift |
| CC(=O)OCC=O.O=CBr | 100 ± 1 | +18 ± 1 |  |
| C[C]O.O=CC(=O)C(O)Br | 106 ± 1 | +86 ± 1 |  |

* * *

Start: C#CN(C)C(C)=N

| product | barrier (kcal/mol) | reaction energy (kcal/mol) | kind |
|---|---|---|---|
| C=C=NC.CC#N | 41 ± 1 | -3 ± 1 |  |
| CN1[C]CCC1=N | 58 ± 1 | -5 ± 1 |  |
| C#CN(C)C(=C)N | 67 ± 1 | +11 ± 1 | [1,3] hydrogen shift |
| C=C=N.C=C=NC | 69 ± 1 | +25 ± 1 |  |

* * *

Start: CC1=C[C@]2(F)O[C@H]1OC2=O

| product | barrier (kcal/mol) | reaction energy (kcal/mol) | kind |
|---|---|---|---|
| Cc1coc(F)c1.O=C=O | 18 ± 1 | -27 ± 1 | retro-[4+2] cycloaddition |
| C/C(C=O)=C/C(=O)F.[C-]#[O+] | 46 ± 1 | -9 ± 1 | loss of carbon monoxide |
| C[C@@]12C=C(F)C(=O)O[C@@H]1O2 | 47 ± 1 | +6 ± 1 | [1,3] shift of a group |
| C=C1[C@@H]2O[C@]3(O)[C@H]1[C@]3(F)O2 | 81 ± 1 | +38 ± 1 |  |

* * *

Start: COC(=O)CC(=O)C(O)P(C)C

| product | barrier (kcal/mol) | reaction energy (kcal/mol) | kind |
|---|---|---|---|
| CO.CP(C)C1OC(=O)CC1=O | 49 ± 1 | +13 ± 1 | loss of methanol |
| COC(=O)CC=O.CP(C)C=O | 108 ± 1 | +24 ± 1 |  |

* * *

Start: COC1=[NH+]C=CC1C(C)(C)C

| product | barrier (kcal/mol) | reaction energy (kcal/mol) | kind |
|---|---|---|---|
| C=C(C)C.COC1=[NH+]CC=C1 | 81 ± 1 | +11 ± 1 |  |

* * *

Start: CC(C)C(O)C(=O)CF

| product | barrier (kcal/mol) | reaction energy (kcal/mol) | kind |
|---|---|---|---|
| CC(C)[C@H]1O[C@]1(O)CF | 56 ± 1 | +17 ± 1 |  |
| C=CC.O/C=C(/O)CF | 60 ± 1 | +40 ± 1 | loss of propene |
| CC(C)=CC(=O)CF.O | 79 ± 1 | +11 ± 1 | loss of water |
| CC(C)C(O)CC(=O)F | 87 ± 1 | -18 ± 1 |  |
| CCC.O=CC(=O)CF | 95 ± 1 | +24 ± 1 |  |

* * *

Start: FC1N=CNO1.O=C1SNC1=S

| product | barrier (kcal/mol) | reaction energy (kcal/mol) | kind |
|---|---|---|---|
| NSC(=O)C(=S)N1C=NC(F)O1 | 28 ± 1 | -22 ± 1 |  |
| O=C(C(=S)NS)N1C=NC(F)O1 | 31 ± 1 | -24 ± 1 |  |
| F[C@H]1ON[C@H]2OC3=C(NS3)SN12 | 35 ± 1 | +21 ± 1 | [4+2] cycloaddition |
| O=C1SN[C@H]1SN1C=NO[C@H]1F | 38 ± 1 | -11 ± 1 | addition |

* * *

Start: NNC/N=C(\N)[SiH3]

| product | barrier (kcal/mol) | reaction energy (kcal/mol) | kind |
|---|---|---|---|
| NNCNC(N)=[SiH2] | 50 ± 1 | +19 ± 1 | [1,3] hydrogen shift |
| C=NC(N)[SiH3].N=N | 58 ± 1 | +32 ± 1 |  |
| N.NNCN=C=[SiH2] | 70 ± 1 | +39 ± 1 | loss of ammonia |

* * *

Start: CC1C(O)=C1O.OC/C(Br)=C\Br

| product | barrier (kcal/mol) | reaction energy (kcal/mol) | kind |
|---|---|---|---|
| C[C@H]1[C@@H](O)[C@]1(O)[C@@H](Br)/C(Br)=C\O | 27 ± 1 | -55 ± 1 | addition |
| C[C@H]1C(O)=C1O[C@@](Br)(CO)CBr | 48 ± 1 | -22 ± 1 | addition |

* * *

Start: C/C=N/C1(C=S)CO1

| product | barrier (kcal/mol) | reaction energy (kcal/mol) | kind |
|---|---|---|---|
| CC1N=C(C=S)CO1 | 32 ± 2 | -28 ± 1 | [1,3] shift of a group |
| C=[O+]C(=C/[S-])/N=C/C | 43 ± 2 | +21 ± 2 | ring opening |
| CC#N.S/C=C1/CO1 | 46 ± 1 | +12 ± 1 |  |
| CC/N=C(\C=O)C=S | 47 ± 1 | -15 ± 1 |  |
| C=CN1[C@H](S)[C@@]12CO2 | 48 ± 1 | +29 ± 1 |  |

* * *

Start: C1=CCSC2CC=12

| product | barrier (kcal/mol) | reaction energy (kcal/mol) | kind |
|---|---|---|---|
| C=CC#CCC=S | 10 ± 1 | -23 ± 1 |  |
| C#CC1=CC1.C=S | 51 ± 1 | +38 ± 1 | retro-[4+2] cycloaddition |

* * *

Start: C=C1CC[C@H](C)N[C@]1(C)CO

| product | barrier (kcal/mol) | reaction energy (kcal/mol) | kind |
|---|---|---|---|
| C=C[C@H](C)N[C@@](C)(C=C)CO | 82 ± 1 | +25 ± 1 |  |
| C[C@H]1CC[C@@H]2COC[C@@]2(C)N1 | 82 ± 1 | -4 ± 1 |  |
| C=C1CC[C@H](C)N[C@H]1C.C=O | 93 ± 1 | +21 ± 1 | loss of formaldehyde |
| C[C@]12CC[C@H](C1)N[C@]2(C)CO | 96 ± 1 | -12 ± 1 |  |